Ring closure (ring of 4), calculated reaction energy and barrier (gas phase, no zero-point energy; closed-shell steps only; machine-learned potential, ±3 kJ/mol)

(reaction energy, barrier; kJ/mol)
C/C=N\C(=S)C(Cl)=C=O>>C/C=N\C1=C(Cl)C(=O)S1  -21  3
C=C/C=C(/C)CN(C)CC>>CCN(C)CC1(C)C=CC1  +53  203
O=C=C(S)C#CO>>O=C1C(O)=C=C1S  +66  196
C=NC1=C(C)C(NC)C1>>CN[C@@H]1CC2=NC[C@@]21C  +127  234
N#CC1CCC(=S)/C1=C/N>>N#C[C@@H]1CCC2=C1[C@@H](N)S2  +100  114
C/C=C(CBr)/C(O)=C\F>>C[C@@H]1C(CBr)=C(O)[C@@H]1F  -7  177